Calculated reaction energies (electronic energies, gas phase; relative to the pair in contact; products in contact; ±0.6 kcal/mol)

Reactions of FCc1ccco1.[OH3+]
→ C=C1C=CC=[O+]1.F.O: ΔE = -11 kcal/mol  (loss of hydrogen fluoride)
→ FCC1C=CC=[O+]1.O: ΔE = 0 kcal/mol  (hydrogen transfer between molecules)
→ FCC1=CCC=[O+]1.O: ΔE = 6 kcal/mol  (hydrogen transfer between molecules)
→ C=C=CC(=[OH+])CF.O: ΔE = 11 kcal/mol
→ O.[OH+]=CC=C=CCF: ΔE = 15 kcal/mol